Easiest reactions found, calculated (gas phase, no zero-point energy; reactants and products apart; closed-shell steps only; ±3 kJ/mol)

**C[Si](C)(Cl)CC(N)=O.[SiH4]**
→ C[Si](C)(Cl)CC(N)O[SiH3]: energy change -94 kJ/mol; Ea = 148 kJ/mol
→ C[SiH](C)CC(N)=O.[SiH3]Cl: energy change 28 kJ/mol; Ea = 209 kJ/mol
→ C[Si](C)(Cl)CC(=O)N[SiH3].[H][H]: energy change -35 kJ/mol; Ea = 228 kJ/mol

**C[Si](C)(Cl)CC=O.[SiH4]**
→ C[Si](C)(Cl)CCO[SiH3]: energy change -162 kJ/mol; Ea = 160 kJ/mol

**C[Si](C)(Cl)CS(C)(=O)=O.[SiH4]**
→ C[Si](C)(Cl)C[SH](C)(=O)O[SiH3]: energy change 87 kJ/mol; Ea = 173 kJ/mol
→ C[Si](Cl)(C[SiH3])CS(C)(=O)=O.[H][H]: energy change 12 kJ/mol; Ea = 324 kJ/mol

**CN(C)C.CSC[Si](C)(C)Cl**
→ C.[CH2-][Si](Cl)(CSC)[N+](C)(C)C: energy change 149 kJ/mol; Ea = 407 kJ/mol

**CP(C)C.C[Si](C)(Cl)CF**
→ CF.CP(C)C[Si](C)(C)Cl: energy change -22 kJ/mol; Ea = 323 kJ/mol
→ C.CP(C)C[Si](C)(Cl)CF: energy change -9 kJ/mol; Ea = 364 kJ/mol

**CP(C)C.C[Si](C)(Cl)CN**
→ CP(C)C[Si](C)(C)CN.Cl: energy change 115 kJ/mol; Ea = 245 kJ/mol
→ CN.CP(C)C[Si](C)(C)Cl: energy change -11 kJ/mol; Ea = 329 kJ/mol
→ C.CP(C)C[Si](C)(Cl)CN: energy change -3 kJ/mol; Ea = 337 kJ/mol

**C=CO.C[Si](C)(C)Cl**
→ CC(O)C[Si](C)(C)Cl: energy change -87 kJ/mol; Ea = 352 kJ/mol
→ C[Si](C)(Cl)CCCO: energy change -72 kJ/mol; Ea = 396 kJ/mol

**C=CO.CC(=O)CC[Si](C)(C)Cl**
→ CC(O)(CC=O)CC[Si](C)(C)Cl: energy change -83 kJ/mol; Ea = 76 kJ/mol
→ CC(CC[Si](C)(C)Cl)OCC=O: energy change -21 kJ/mol; Ea = 224 kJ/mol
→ CC(=O)CC[Si@](C)(Cl)C[C@H](C)O: energy change -87 kJ/mol; Ea = 348 kJ/mol

**C=CO.C[Si](C)(Cl)CCCO**
→ C=CCl.C[Si](C)(O)CCCO: energy change 13 kJ/mol; Ea = 264 kJ/mol
→ C[Si](C)(Cl)CCCOCCO: energy change -56 kJ/mol; Ea = 270 kJ/mol
→ C[C@H](O)[C@H](CCO)[Si](C)(C)Cl: energy change -86 kJ/mol; Ea = 360 kJ/mol
→ C=CC[Si](C)(Cl)CCCO.O: energy change -27 kJ/mol; Ea = 384 kJ/mol

**C=CO.C[Si](C)(Cl)CC1CC1**
→ C[C@H](O)C[Si@](C)(Cl)CC1CC1: energy change -88 kJ/mol; Ea = 307 kJ/mol
→ C[Si](C)(Cl)C(O)CCC1CC1: energy change -72 kJ/mol; Ea = 334 kJ/mol
→ C[C@H](O)[C@H](C1CC1)[Si](C)(C)Cl: energy change -94 kJ/mol; Ea = 354 kJ/mol
→ C[C@H](O)C[Si@@](C)(Cl)CC1CC1: energy change -86 kJ/mol; Ea = 358 kJ/mol
→ C=CC1(C[Si](C)(C)Cl)CC1.O: energy change -39 kJ/mol; Ea = 390 kJ/mol

**C=CO.C[Si](C)(Cl)CCCl**
→ C=CO[Si](C)(C)CCCl.Cl: energy change 14 kJ/mol; Ea = 115 kJ/mol
→ C.C=CO[Si](C)(Cl)CCCl: energy change -105 kJ/mol; Ea = 204 kJ/mol
→ C=C[Si](C)(C)Cl.CC=O.Cl: energy change 44 kJ/mol; Ea = 225 kJ/mol
→ C[C@H](O)[C@@H](Cl)C[Si](C)(C)Cl: energy change -104 kJ/mol; Ea = 339 kJ/mol

**C=CO.C[Si](C)(Cl)CCO**
→ CC(O)OCC[Si](C)(C)Cl: energy change -97 kJ/mol; Ea = 192 kJ/mol
→ C[Si](C)(Cl)CCOCCO: energy change -56 kJ/mol; Ea = 267 kJ/mol
→ C[C@H](O)[C@@H](O)C[Si](C)(C)Cl: energy change -116 kJ/mol; Ea = 362 kJ/mol